Ring opening, calculated (gas phase, electronic energies; machine-learned potential)

barrier, reaction energy in kJ/mol
CN1N=C2COC21 | C/N=N/C1=COC1 | 64 ± 2 | -134 ± 2
NC1=CC=C=CC1=O | C#C/C=C\C(N)=C=O | 105 ± 9 | 33 ± 9
N#CC1=C[C@H]2CC[C@@]12N | N#CC1=C(N)CCC=C1 | 107 ± 3 | -183 ± 3
ON1C(=S)C1S | O/N=C(\[S-])C=[SH+] | 3 ± 2 | -80 ± 2
[NH2+]=C1[BH-]=CCC1 | C=CBC(=C)N | 142 ± 2 | 34 ± 2
CC[C@]1(O)[C@@H](N=O)N1CN | CC/C(O)=[N+](\C=N\[O-])CN | 87 ± 3 | -13 ± 3